Calculated reactions, lowest barriers found (gas phase, no zero-point energy; products apart, ions in contact; ±0.6 kcal/mol)

From CC#C[C-]1C2=C(CF)[NH+]21

| product | barrier (kcal/mol) | reaction energy (kcal/mol) | kind |
|---|---|---|---|
| CC#CC#CC(=N)CF | 9.1 | -91.4 |  |
| CC#CC(=N)C#CCF | 12.1 | -84.2 |  |

---

From CCCC(C)(N)Br

| product | barrier (kcal/mol) | reaction energy (kcal/mol) | kind |
|---|---|---|---|
| CCCC(C)=[NH2+].[Br-] | 16.5 | 5.8 | dissociation |
| Br.C=C(N)CCC | 23.4 | 23.3 | loss of hydrogen bromide |
| Br.CC/C=C(/C)N | 23.6 | 22.6 | loss of hydrogen bromide |
| CCC(C)(N)CBr | 56.5 | 5.6 |  |

---

From C[C@@H]1S[C@@](O)(C=C=O)[C@@H]1ON

| product | barrier (kcal/mol) | reaction energy (kcal/mol) | kind |
|---|---|---|---|
| C[C@H](S)[C@@H](ON)C(=O)C=C=O | 26.3 | -12.5 |  |
| CC(C=O)S/C(O)=C/C(N)=O | 30.7 | -67.7 |  |
| CC(=S)C(ON)/C(O)=C\C=O | 38.6 | -2.9 |  |
| C[C@H](S)[C@@H](ON)C(O)=C=C=O | 40.8 | 6.0 |  |
| C#CO.C[C@@H]1SC(=O)[C@@H]1ON | 53.7 | 37.7 |  |

---

From C=C1CSP23=P1(C2)O3

| product | barrier (kcal/mol) | reaction energy (kcal/mol) | kind |
|---|---|---|---|
| C=PC(=C)CSP=O | 44.5 | 26.1 |  |
| C=C(CS)P12=P(=C1)O2 | 63.1 | 31.2 |  |
| C=C(C=S)P12=[PH](C1)O2 | 76.3 | 32.6 |  |
| C=C1CSP=CP1O | 84.7 | 15.1 |  |